Substituent effects on [R]COC(C)=O with hydroxylamine (addition), computed (gas phase, electronic energies; relative to separate molecules; closed-shell steps only; lowest routes found; from a machine-learned potential, ±0.7 kcal/mol)

R = methyl: CCOC(C)=O.NO → CCOC(C)(O)ON

barrier, reaction energy (kcal/mol)
R = cyanomethyl, 37.6, -3.7
R = 2-furyl, 38.4, -0.1
R = methyl, 39.3, -1.0
R = propargyl, 39.5, 0.3
R = trimethylsilyl, 39.6, 0.5
R = silyl, 39.9, -0.8
R = oxiranyl, 40.0, -1.4
R = H, 40.1, 1.7
R = formyl, 40.5, 0.7
R = dihydroxyboryl, 43.9, 4.5